Calculated reactions and barriers (electronic energies, gas phase; products apart; machine-learned potential)

C[C:1](=[NH:2])[O:3]C#[C:4]N1CN1>>C(=[O:3])=[CH:4]N1CN1.C[C:1]#[N:2]
broken C1–O3, N2–H5; formed C4–H5
activation energy 82 ± 3 kJ/mol   reaction energy -105 ± 3 kJ/mol

CC(=N)O[C:1]#C[N:2]1[CH2:3][NH:4]1>>CC(=N)O[CH:1]=C=[N:2][CH:3]=[NH:4]
broken N2–N4, C3–H5; formed C1–H5
activation energy 225 ± 9 kJ/mol   reaction energy -238 ± 3 kJ/mol

C(#CN1CN1)OC([CH3:1])=[NH:2]>>C(#CN1CN1)OC(=[CH2:1])[NH2:2]
broken C1–H3; formed N2–H3
activation energy 304 ± 3 kJ/mol   reaction energy 56 ± 3 kJ/mol